Partners for N#CCS: lowest calculated barriers found (gas phase, electronic energies; relative to separate molecules; closed-shell steps only; machine-learned potential)

| partner | products | barrier (kcal/mol) | reaction energy (kcal/mol) |
|---|---|---|---|
| acetic acid | CC(=O)OC(=N)CS | 20.2 ± 0.6 | -3.7 ± 0.6 |
| 2-methoxybutadiene | CO/C(C)=C/CSCC#N | 23.5 ± 0.7 | -23.8 ± 0.7 |
| cyclopentadiene | SCC1=N[C@@H]2C=C[C@H]1C2 | 25.6 ± 0.6 | -6.3 ± 0.6 |
| 1,3-butadiene | SCC1=NCC=CC1 | 27.7 ± 0.6 | -26.1 ± 0.6 |
| hydrogen bromide | N=C(Br)CS | 27.9 ± 0.4 | -7.5 ± 0.4 |
| phenol | N=C(CS)C1C=CC=CC1=O | 30.8 ± 0.8 | 8.9 ± 0.8 |
| imidazole | N#CCSC1C=NCN1 | 32.9 ± 0.6 | 3.7 ± 0.6 |
| dimethylamine | CN(C)C(=N)CS | 43.7 ± 0.5 | -15.8 ± 0.5 |
| hydroxylamine | N=C(CS)NO | 50.0 ± 0.4 | -14.7 ± 0.4 |
| hydrogen cyanide | N#CCSC=N | 50.1 ± 0.4 | -11.9 ± 0.4 |